Isomers, calculated energies in eV (gas phase, no zero-point energy; best shapes found; machine-learned potential)

O=C1[C@@H]2CC(=S)[C@H]1C2 < C=C/C(O)=C/C=C=S < O=C=CCCC=C=S < C=C/C(O)=C\C=C=S < OC1=CCC1C=C=S < [OH+]=C1C=CC1/C=C/[S-]
0.00, 0.54 ± 0.02, 0.62 ± 0.02, 0.63 ± 0.02, 1.13 ± 0.02, 2.55 ± 0.09

---

C=C1C=COC=C1C < C#CC(=C)C(C)C=O < C#C[C@@]1(C)C[C@H]1C=O < C#C[C@@]1(C)C[C@@H]1C=O < C=C=C=CO/C=C/C < C[C@@H]1C2=C=CO[C@@H]1C2 < C[C@@H]1C2=C=C[C@@H]1OC2 < C[C@@H]1C2=C=C[C@H]1OC2
0.00, 1.37 ± 0.01, 1.57 ± 0.01, 1.58 ± 0.01, 2.44 ± 0.01, 3.51 ± 0.01, 3.94 ± 0.01, 4.01 ± 0.01

---

N#CC(=C=O)CO < C=C=C(O)OC#N < N#CO/C=C1\CO1 < N#COC#CCO
0.00, 1.73 ± 0.02, 2.17 ± 0.02, 2.55 ± 0.02

---

C=NC/C(Cl)=N/C < C=NC/C(Cl)=N\C < C=NC(Cl)/C=N\C < C=NC1(Cl)CN1C
0.00, 0.20 ± 0.02, 0.30 ± 0.02, 0.78 ± 0.02

---

O/C=C/C(F)(Cl)CO < OC[C@@H]1O[C@@]1(F)CCl < OC[C@@H]1OC[C@@]1(F)Cl
0.00, 0.46 ± 0.02, 0.59 ± 0.02

---

C/N=C(/Br)C=C=S < C#CS/C(Br)=N\C < C=[C-]/[S+]=C(/Br)N=C
0.00, 0.90 ± 0.02, 2.49 ± 0.02